Calculated reaction energies (electronic energies, gas phase; relative to separate molecules; ±0.6 kcal/mol)

reactant: C[SH:3].O=[S:1](Cl)(CCO)=[O:2]
product: C[S:3][S:1](=O)(Cl)(CCO)[OH:2]
bonds: broken S3–H4; formed S1–S3, O2–H4
reaction energy: 44.2 kcal/mol